Calculated relative energies of isomers, kcal/mol (gas phase, no zero-point energy; best shapes found)

C=N/C(Cl)=C/F < FC1CN=C1Cl < C=N/C=C(/F)Cl < C#[N+][C-](Cl)CF
0.0, 2.4 ± 0.4, 2.5 ± 0.4, 31.5 ± 0.4

---

N/C(O)=N\C(=O)Cl < O=C(Cl)N1NC1O < N=C(Cl)ONC=O < OC1N=C(Cl)ON1 < NO/C(Cl)=N\C=O
0.0, 62.8 ± 0.5, 66.1 ± 0.5, 66.6 ± 0.5, 72.2 ± 0.5

---

O=C(CCCBr)OCl < O=C(Br)CCCOCl < ClOC1(Br)CCCO1
0.0, 10.9 ± 0.6, 16.2 ± 0.6

---

NC(=S)Cc1ccncc1 < N=C(S)Cc1ccncc1 < N/C(S)=C\c1ccncc1 < S=C1CC2=CC=NCC2N1 < N=C1C[C@H]2C=CN=C[C@H]2S1
0.0, 10.4 ± 0.7, 12.6 ± 0.7, 19.1 ± 0.7, 24.5 ± 0.7

---

O=C(C=S)/C(O)=C/P < OC(=C=S)/C(O)=C/P < [O-]/C(C#[S+])=C(/O)CP < OC1=C(S)C1(O)C=P
0.0, 15.6 ± 0.6, 33.9 ± 2.1, 41.9 ± 0.6

---

CC[C@](N)(CN)[C@@H](O)F < CC[C@H](F)[C@@](N)(O)CN < CC(CN)(CN)C(O)F
0.0, 3.1 ± 0.6, 5.5 ± 0.6